Calculated reactions, lowest barriers found (electronic energies, gas phase; products apart; machine-learned potential, ±0.4 kcal/mol)

Reactant: CC1(F)NCS1
Product: C=[NH+]C(C)(F)[S-]
Barrier: 34.7 kcal/mol
Reaction energy: 22.9 kcal/mol

Reactant: CC1(F)NCS1
Product: CC1=NCS1.F
Barrier: 35.9 kcal/mol
Reaction energy: 6.2 kcal/mol

Reactant: CC1(F)NCS1
Product: C/C(F)=[NH+]/C[S-]
Barrier: 36.3 kcal/mol
Reaction energy: 24.7 kcal/mol